Calculated reactions (electronic energies, gas phase; relative to separate molecules)

C=C(OC)[CH:2]=[CH2:3].CC(=O)N[SH:1]>>C=C(OC)[CH:2]([S:1]NC(C)=O)[CH3:3]
broken S1-H4; formed S1-C2, H4-C3
barrier 151 ± 9 kJ/mol, energy change -107 ± 3 kJ/mol

COC(C=[CH2:4])=[CH2:3].C[C:1](NS)=[O:2]>>COC1=C[CH2:4][O:2][C:1](C)(NS)[CH2:3]1
formed C1-C3, O2-C4
barrier 163 ± 3 kJ/mol, energy change -36 ± 3 kJ/mol